Computed reactions and their energies (gas phase, electronic energies; reactants and products apart; closed-shell steps only; from a machine-learned potential)

product, reaction energy (kcal/mol)

**C#CC1CCC1.OO**
C=C(OO)C1CCC1	-33.9 ± 0.3
OO/C=C/C1CCC1	-30.7 ± 0.3

---

**CC1CCPC1=O**
CC1CCP=C1O	5.5 ± 0.5
CC1(C=O)CCP1	18.0 ± 0.5
C[C@H]1CCP2O[C@H]12	5.8 ± 0.5
C[C@H]1CCP2O[C@@H]12	2.3 ± 0.5
CCCCP=C=O	11.2 ± 0.5
CC1=C(O)PCC1	8.7 ± 0.5
CC1[CH-][O+]=PCC1	35.5 ± 2.1
C=PC(=O)C(C)C	20.0 ± 0.5

---

**C=CS/N=N/C(C)(N)O**
C=CS/N=N/C(C)=O.N	9.9 ± 0.6
C=CS/N=N/C(C)=N.O	11.9 ± 0.6

---

**FC(F)(F)c1cccc(CCl)c1**
C=C1C=CC(Cl)C(C(F)(F)F)=C1	26.9 ± 0.8
FC(F)=C1C=C(CCl)C=CC1F	44.4 ± 0.8